Hydrogen shift, carried by another molecule, calculated barrier and reaction energy (gas phase, electronic energies; relative to separate molecules; products apart, ions in contact; closed-shell steps only; from a machine-learned potential, ±4 kJ/mol)

(barrier, reaction energy; kJ/mol)
- CN/C(O)=C\O.N[C@@H]1[C@H]2CON12 → CNC(O)C=O.N[C@@H]1[C@H]2CON12: 220, -39
- O=[N+]([O-])/C=C/OC(F)(F)F.[CH2-][S+](C)C → C[S+](C)C.[O-][N+]([O-])=C=COC(F)(F)F: 239, 3
- C=CCBC.N=C=CC1CO1 → C=CCBC.N#CCC1CO1: 191, -106
- O=C1NON1Br.[C-]#[N+]NC(=C)C → OC1=NON1Br.[C-]#[N+]NC(=C)C: 123, 47